Loss of ketene, calculated (electronic energies, gas phase; products apart; closed-shell steps only; ±2 kJ/mol)

reaction energy, barrier in kJ/mol
C#COC(C=S)CC | C=C=O.CCC=C=S | -73 | 166
C/N=C(\C(C)=O)C(C)(C)CF | C/N=C/C(C)(C)CF.C=C=O | 100 | 356
C#COC(C=S)CC | C/C=C/C=S.C=C=O | -101 | 120
CC(=O)C1(C(C)C)CC1=O | C=C=O.CC(C)C1=C(O)C1 | 213 | 314
COCSC#CSC(C)=O | C=C=O.COCSC=C=S | 88 | 213
C#COC(=O)C(F)N=C | C=C=O.C=NC(F)=C=O | 26 | 224
CC(=O)SC(C)=C=O | C=C=O.CC1SC1=O | 128 | 258
CC(=O)/C(C)=C(\C)C(C)C | C/C=C(/C)C(C)C.C=C=O | 122 | 324